Calculated relative energies of isomers, kcal/mol (gas phase, electronic energies; best shapes found)

C=N/C(=C\C)C(F)=S < C=C/C(=N/C)C(F)=S < C=C/C(N=C)=C(\F)S < C=C=C(NC)C(F)=S < C[N-]C1=CC[S+]=C1F
0.0, 3.8 ± 0.6, 10.5 ± 0.6, 14.4 ± 0.6, 31.9 ± 2.1

---

CO/C=C(\C)C(N)=C(C)C < COC1C(C)=C(N)C1(C)C < C=C(C)/C(N)=C(/C)COC
0.0, 1.9 ± 0.7, 2.8 ± 0.7

---

N[C@H]1CC[C@H](CC(=O)O)CC1 < N[C@@H]1CC[C@@H]2C[C@H]1C(O)(O)C2 < CCC(CCC=N)CC(=O)O
0.0, 16.3 ± 0.8, 19.8 ± 0.8

---

C/C(=C\C=S)C(C)C#CN < C[C@@H](C=C=N)[C@]1(C)CC1=S < C[C@@H](C#CN)[C@]1(C)CC1=S < CC=C=C(N)SC1=C(C)C1 < C[C@@H]1[C@]2(C)C[C@@]23S[C@@]13[C]N
0.0, 5.9 ± 0.7, 17.4 ± 0.7, 30.0 ± 0.7, 49.0 ± 0.7

---

CC(F)CC1=CNCNC1 < C=NC[C@@H](C=N)C[C@H](C)F < C=N/C=C(\CN)CC(C)F
0.0, 11.9 ± 0.7, 12.7 ± 0.7

---

C=C(F)/C=[BH-]\C#[O+] < O=C1BCC=C1F < [O+]#C[BH-]1C2CC12F < O=C1B[C@@H]2C[C@@]12F < BC(=O)C1(F)C=C1
0.0, 3.7 ± 0.5, 25.6 ± 0.5, 29.4 ± 0.5, 53.5 ± 0.5